Computed reactions, easiest found (gas phase, electronic energies; relative to separate molecules; products apart, ions in contact; closed-shell steps only; from a machine-learned potential)

Reactant: C=C(N=S)OC(=C)OC
Product: C=C=NSCC(=O)OC
Reaction energy: -38.2 ± 2.1 kcal/mol
Barrier: 12.4 ± 2.1 kcal/mol

* * *

Reactant: C/C(Cl)=C/C(=C/O)CN
Product: C/C(Cl)=C/C(C=O)CN
Reaction energy: -2.4 ± 0.6 kcal/mol
Barrier: 44.8 ± 0.6 kcal/mol

Reactant: C/C(Cl)=C/C(=C/O)CN
Product: C=N.CC(Cl)C=C=CO
Reaction energy: 44.0 ± 0.6 kcal/mol
Barrier: 71.3 ± 0.6 kcal/mol

Reactant: C/C(Cl)=C/C(=C/O)CN
Product: C/C(Cl)=C/C=C/O.C=N
Reaction energy: 23.5 ± 0.6 kcal/mol
Barrier: 107.0 ± 0.7 kcal/mol

* * *

Reactant: [OH+]=CC(F)F
Product: F[C@H]1[OH+][C@@H]1F
Reaction energy: 19.6 ± 0.3 kcal/mol
Barrier: 28.2 ± 0.4 kcal/mol

Reactant: [OH+]=CC(F)F
Product: [H][H].[O+]#CC(F)F
Reaction energy: 34.5 ± 0.3 kcal/mol
Barrier: 88.0 ± 0.3 kcal/mol

Reactant: [OH+]=CC(F)F
Product: C#[O+].FCF
Reaction energy: 5.2 ± 0.3 kcal/mol
Barrier: 90.2 ± 0.4 kcal/mol

* * *

Reactant: N#CC(N)N(O)[SiH2]CBr
Product: N#C[C@H](N)N[Si@@H](O)CBr
Reaction energy: -80.5 ± 0.6 kcal/mol
Barrier: 47.9 ± 0.7 kcal/mol

Reactant: N#CC(N)N(O)[SiH2]CBr
Product: N#C/C(N)=N/[SiH2]CBr.O
Reaction energy: -35.9 ± 0.6 kcal/mol
Barrier: 58.5 ± 0.6 kcal/mol

Reactant: N#CC(N)N(O)[SiH2]CBr
Product: N#CC=N.ON[SiH2]CBr
Reaction energy: 22.4 ± 0.6 kcal/mol
Barrier: 61.7 ± 0.6 kcal/mol

Reactant: N#CC(N)N(O)[SiH2]CBr
Product: N#C/C(N)=N/O.[SiH3]CBr
Reaction energy: 21.8 ± 0.6 kcal/mol
Barrier: 67.2 ± 0.6 kcal/mol

Reactant: N#CC(N)N(O)[SiH2]CBr
Product: N=C=CN.O=N[SiH2]CBr
Reaction energy: 69.8 ± 2.1 kcal/mol
Barrier: 67.4 ± 0.6 kcal/mol

Reactant: N#CC(N)N(O)[SiH2]CBr
Product: N#CO.N/C=N/[SiH2]CBr
Reaction energy: -21.4 ± 0.6 kcal/mol
Barrier: 69.7 ± 0.6 kcal/mol

* * *

Reactant: C=CCC[C@H](O)[C@@H](O)CC(C)=O
Product: C=C(C)O.C=CCCC(O)C=O
Reaction energy: 28.6 ± 0.5 kcal/mol
Barrier: 39.4 ± 0.5 kcal/mol

Reactant: C=CCC[C@H](O)[C@@H](O)CC(C)=O
Product: C=CCC[C@H](O)[C@@H](O)/C=C(/C)O
Reaction energy: 14.5 ± 0.5 kcal/mol
Barrier: 62.2 ± 0.5 kcal/mol

Reactant: C=CCC[C@H](O)[C@@H](O)CC(C)=O
Product: C=CCC/C(O)=C\CC(C)=O.O
Reaction energy: 15.0 ± 0.5 kcal/mol
Barrier: 81.4 ± 0.5 kcal/mol

Reactant: C=CCC[C@H](O)[C@@H](O)CC(C)=O
Product: C=CCCC(O)C=O.CC(C)=O
Reaction energy: 17.6 ± 0.5 kcal/mol
Barrier: 94.2 ± 0.5 kcal/mol

Reactant: C=CCC[C@H](O)[C@@H](O)CC(C)=O
Product: CC(=O)C[C@@]1(O)CCCC[C@@H]1O
Reaction energy: -23.3 ± 0.5 kcal/mol
Barrier: 98.2 ± 0.5 kcal/mol

Reactant: C=CCC[C@H](O)[C@@H](O)CC(C)=O
Product: C=CCCCO.CC(=O)CC=O
Reaction energy: 23.4 ± 0.5 kcal/mol
Barrier: 101.1 ± 0.5 kcal/mol

* * *

Reactant: C[C@H](O)[C@@H](O)C1CC1
Product: CCCC(=O)C(C)O
Reaction energy: -21.6 ± 0.3 kcal/mol
Barrier: 71.7 ± 0.3 kcal/mol

Reactant: C[C@H](O)[C@@H](O)C1CC1
Product: C/C(O)=C\C1CC1.O
Reaction energy: 11.6 ± 0.3 kcal/mol
Barrier: 77.2 ± 0.3 kcal/mol

Reactant: C[C@H](O)[C@@H](O)C1CC1
Product: C/C=C(/O)C1CC1.O
Reaction energy: 11.9 ± 0.3 kcal/mol
Barrier: 77.5 ± 0.3 kcal/mol

Reactant: C[C@H](O)[C@@H](O)C1CC1
Product: CC(O)C=C1CC1.O
Reaction energy: 25.5 ± 0.3 kcal/mol
Barrier: 82.5 ± 0.3 kcal/mol

Reactant: C[C@H](O)[C@@H](O)C1CC1
Product: C.O=CC(O)C1CC1
Reaction energy: 12.7 ± 0.3 kcal/mol
Barrier: 95.4 ± 0.3 kcal/mol

Reactant: C[C@H](O)[C@@H](O)C1CC1
Product: CCO.O=CC1CC1
Reaction energy: 16.4 ± 0.3 kcal/mol
Barrier: 100.4 ± 0.3 kcal/mol

* * *

Reactant: C=NC(O)F.ONCPCS
Product: CN(C(O)F)P(CS)CNO
Reaction energy: -31.7 ± 0.8 kcal/mol
Barrier: 47.2 ± 0.8 kcal/mol

* * *

Reactant: CC(C)C/C([O-])=C\O[SiH3]
Product: CC(C)/C=C(\[O-])C(O)[SiH3]
Reaction energy: 12.7 ± 0.6 kcal/mol
Barrier: 36.0 ± 0.6 kcal/mol

Reactant: CC(C)C/C([O-])=C\O[SiH3]
Product: CC(C)CC=C=O.[O-][SiH3]
Reaction energy: -4.4 ± 0.7 kcal/mol
Barrier: 60.4 ± 0.7 kcal/mol

* * *

Reactant: Br[SiH]1CC1.CN(C)C=N
Product: CN(C)[SiH](Br)CCC=N
Reaction energy: -51.6 ± 0.6 kcal/mol
Barrier: 21.6 ± 0.6 kcal/mol

* * *

Reactant: O=C=C=C1C=CCN=N1
Product: C=CC=C=C=C=O.N#N
Reaction energy: -31.9 ± 0.6 kcal/mol
Barrier: 18.4 ± 0.7 kcal/mol

Reactant: O=C=C=C1C=CCN=N1
Product: [O-]C#Cc1ccc[nH+]n1
Reaction energy: -13.9 ± 0.7 kcal/mol
Barrier: 45.7 ± 0.6 kcal/mol

Reactant: O=C=C=C1C=CCN=N1
Product: O=C=C=C1C2CC=NN12
Reaction energy: 19.6 ± 0.6 kcal/mol
Barrier: 54.3 ± 2.1 kcal/mol

Reactant: O=C=C=C1C=CCN=N1
Product: O=C=Cc1cccnn1
Reaction energy: -45.1 ± 0.6 kcal/mol
Barrier: 56.6 ± 0.6 kcal/mol

* * *

Reactant: Cc1ccc(CC(O)CO)cc1
Product: C=C1C=CC(C)=CC1.O=CCO
Reaction energy: 47.2 ± 0.5 kcal/mol
Barrier: 62.3 ± 0.5 kcal/mol

Reactant: Cc1ccc(CC(O)CO)cc1
Product: C=C(O)Cc1ccc(C)cc1.O
Reaction energy: 10.0 ± 0.5 kcal/mol
Barrier: 81.5 ± 0.5 kcal/mol

Reactant: Cc1ccc(CC(O)CO)cc1
Product: CC1=C[C@H]2O[C@H](CO)C[C@@H]2C=C1
Reaction energy: 30.5 ± 0.5 kcal/mol
Barrier: 87.7 ± 0.5 kcal/mol

Reactant: Cc1ccc(CC(O)CO)cc1
Product: CC1=CC=C2C[C@H](CO)O[C@H]2C1
Reaction energy: 24.1 ± 0.5 kcal/mol
Barrier: 87.8 ± 0.6 kcal/mol

Reactant: Cc1ccc(CC(O)CO)cc1
Product: Cc1ccc(C)cc1.O=CCO
Reaction energy: 16.2 ± 0.5 kcal/mol
Barrier: 88.6 ± 0.5 kcal/mol

* * *

Reactant: O=NC(S)CO.Oc1nc(O)c(F)o1
Product: OC/C(S)=N\O[C@]1(O)N=C(O)O[C@H]1F
Reaction energy: -45.0 ± 1.0 kcal/mol
Barrier: 29.0 ± 1.1 kcal/mol